Calculated reactions, lowest barriers found (gas phase, no zero-point energy; reactants and products apart; closed-shell steps only)

reaction, barrier, reaction energy (kcal/mol)
C1=C2[SiH2]C2C1.Cc1ncnoc1=O>>C/C(C=O)=N/C=N\O[Si@@H]1C2=CC[C@@H]21  35.7 ± 0.9  -20.0 ± 0.9
C1=C2[SiH2]C2C1.Cc1ncnoc1=O>>CC1=NC=NO[C@@]1(O)[C@@H]1C[C@@H]2[SiH]=C21  49.7 ± 0.9  22.5 ± 2.2
CCC(C)/C(N)=N/CCO>>CC[C@@H](C)[C@@]1(N)NCCO1  42.1 ± 0.7  2.5 ± 0.7
CCC(C)/C(N)=N/CCO>>CCC(C)C1=NCCO1.N  58.1 ± 0.7  3.4 ± 0.7
CCC(C)/C(N)=N/CCO>>C/C=C(/N)NCCO.C=C  62.1 ± 0.7  38.4 ± 0.7
CCC(C)/C(N)=N/CCO>>CCC(C)C(=N)NCCO  68.3 ± 0.7  1.9 ± 0.7
CCC(C)/C(N)=N/CCO>>CCCC.N=C=NCCO  106.2 ± 0.7  24.9 ± 0.7
[SiH3]SN=C=C1CC1=S>>S=C1CC1=C=N[SiH2]S  42.3 ± 2.1  -43.1 ± 0.6
OC(O)(F)Cl.S=C(Br)C1CS1>>Br.O[C@@](F)(Cl)OC(=S)[C@H]1CS1  34.7 ± 0.8  2.7 ± 0.8
CC#CCC1OC1=N>>CC#CCC=O.[C-]#[NH+]  30.2 ± 0.6  5.2 ± 0.6
CC#CCC1OC1=N>>CC#CCC1NC1=O  34.7 ± 0.6  -4.6 ± 0.6
CC#CCC1OC1=N>>CC1=C2CC2C(=O)N1  37.2 ± 0.6  -24.0 ± 0.6
CC#CCC1OC1=N>>CC#C/C=C/C(=N)O  45.3 ± 0.6  -31.2 ± 0.6
C[C@@H](ON)[Si@](C)(F)CO>>C=CO[Si](C)(F)CO.N  42.0 ± 0.7  -51.0 ± 0.6
O=C1NNC2=C(C2)O1>>C=C1[C]NNC(=O)O1  5.4 ± 0.6  -28.7 ± 0.6
O=C1NNC2=C(C2)O1>>N=C1CC1=O.N=C=O  27.1 ± 0.6  -27.1 ± 0.6
O=C1NNC2=C(C2)O1>>OC1=NNC2=C(C2)O1  48.2 ± 0.6  9.2 ± 0.6
O=C1NNC2=C(C2)O1>>O=C=NNC1CC1=O  59.3 ± 0.6  -21.4 ± 0.6
CC(=O)B(N)OC(C)N>>CC(=O)B(N)O.CC=N  40.6 ± 0.6  13.2 ± 0.6
CC(=O)B(N)OC(C)N>>C=CN.CC(=O)B(N)O  46.0 ± 0.7  16.2 ± 0.6
CC(=O)B(N)OC(C)N>>C[C@@H](N)OB1N[C@]1(C)O  62.0 ± 0.6  45.0 ± 0.6
CC(=O)B(N)OC(C)N>>C=C(O)B(N)OC(C)N  69.7 ± 0.7  6.4 ± 0.6